Computed reactions, easiest found (electronic energies, gas phase; reactants and products apart; machine-learned potential, ±3 kJ/mol)

# CCN=C=COCO

| product | barrier (kJ/mol) | reaction energy (kJ/mol) |
|---|---|---|
| C=C.N#CCOCO | 164 | -32 |
| C=O.C=O.[C-]#[N+]CC | 164 | 84 |
| C=O.CC/N=C\C=O | 168 | -5 |
| C=O.CCN=C=CO | 200 | 69 |

# COC1CCO1.C[Si@@H]1C[C@H]1O

| product | barrier (kJ/mol) | reaction energy (kJ/mol) |
|---|---|---|
| CO[C]CCO[Si@@H](C)[C@@H](C)O | 105 | -122 |
| CO[C@H]1CCO[Si@@H](C)[C@H](O)C1 | 120 | -360 |
| CO[C@H]1CC[C@H](O)C[Si@@H](C)O1 | 161 | -417 |
| CO[C@H]1CCC[C@@H](O)[Si@H](C)O1 | 185 | -393 |